Calculated reactions (gas phase, no zero-point energy; from a machine-learned potential, ±2 kJ/mol)

CC(C)=[C:3]([B:1](C)[CH3:2])[Cl:4]>>CC(C)=[C:3]([B:1](C)[Cl:4])[CH3:2]
broken B1–C2, C3–Cl4; formed B1–Cl4, C2–C3
activation energy 129 kJ/mol   energy change -100 kJ/mol

CB(C)[C:1]([Cl:2])=[C:3](C)[CH3:4]>>CB(C)/[C:1](=[C:3](/C)[Cl:2])[CH3:4]
broken C1–Cl2, C3–C4; formed C1–C4, Cl2–C3
activation energy 336 kJ/mol   energy change +8 kJ/mol